Loss of hydrogen cyanide, calculated (gas phase, electronic energies; products apart; closed-shell steps only; machine-learned potential)

barrier, reaction energy in kJ/mol
C=NN(C)C1=CNS1 | C#N.C/N=C1\CNS1 | 143 ± 3 | -81 ± 2
N=CC1CON=C1F | C#N.FC1=CCON1 | 210 ± 2 | +103 ± 2
C=NC(O)=C=C(C)S | C#N.CC(S)C#CO | 212 ± 2 | +75 ± 2
C#CC[Si](C)(OCO)ON=C | C#CC[Si](C)(O)OCO.C#N | 247 ± 3 | -137 ± 3
C=C(C#N)/C(S)=C\NC | C#N.C=C=C(S)/C=N/C | 268 ± 3 | +170 ± 3
C=NC1CC=C=CC1 | C#N.C1=CCCCC=1 | 316 ± 9 | +11 ± 2